Loss of methane: 13 computed examples (gas phase, electronic energies; products apart; closed-shell steps only; machine-learned potential)

barrier, reaction energy in kcal/mol
- CC1SC/C1=C/O → C.O=CC1=CSC1: 64.9 ± 0.5, 9.3 ± 0.5
- CC/C(=C/NC)C(C)=S → C.CCC(=C=S)/C=N/C: 75.0 ± 0.6, 28.1 ± 0.6
- C=CC1=NCSCC1C → C.C=CC1=CCSC=N1: 78.3 ± 0.7, 12.8 ± 0.6
- CC(=O)NC(=O)CCC(=O)c1ccc(Cl)cc1 → C.O=C=NC(=O)CCC(=O)c1ccc(Cl)cc1: 84.8 ± 1.2, 14.4 ± 1.2
- CC(=O)NC(=O)CCC(=O)C1CC1 → C.O=C=NC(=O)CCC(=O)C1CC1: 85.2 ± 0.9, 14.0 ± 0.9
- CC[C@H](C)[C@@](C)(P)Cl → C.CCC(C)C(=P)Cl: 87.2 ± 2.1, 17.0 ± 0.6
- C[C@H](O)[C@H]1C=CCO1 → C.O=CC1C=CCO1: 89.7 ± 0.3, 15.1 ± 0.3
- C[C@H](O)[C@]1(C)NCN1C → C.CN1CNC1(C)C=O: 90.3 ± 0.6, 14.6 ± 0.6
- CC(=O)/C=C(/C)C(C)O → C.CC(=O)/C=C(/C)C=O: 90.3 ± 0.4, 13.0 ± 0.4
- CC(C)C1(B(N)O)CC1 → C.C=CC1(B(N)O)CC1: 91.1 ± 2.1, 20.0 ± 0.6
- CC(O)C(=N)Cl → C.N=C(Cl)C=O: 94.2 ± 0.5, 17.6 ± 0.4
- B[C@H](C)[C@@](C)(F)CCC → B/C(C)=C(\F)CCC.C: 95.6 ± 0.6, 15.3 ± 0.6
- CC1=C=C(C)C(O)CN1 → C.CC1=C=C=NCC1O: 99.2 ± 0.7, 44.5 ± 0.6